Loss of formaldehyde: 10 computed examples (electronic energies, gas phase; relative to the pair in contact; products in contact; closed-shell steps only; machine-learned potential, ±0.03 eV)

(reaction energy; eV)
- COS(=O)(=O)OC.C[O-] → C=O.CO.COS(=O)[O-]: -1.04
- COCOS(=O)(=O)OC.C[O-] → C=O.COC.COS(=O)(=O)[O-]: -2.02
- COS(=O)(=O)OC[SiH3].C[S-] → C=O.CS.O=S([O-])OC[SiH3]: -0.59
- CC(=O)[O-].COS(=O)(=O)OC → C=O.CC(=O)O.COS(=O)[O-]: -0.18
- COS(=O)(=O)OCC(F)F.O=N[O-] → C=O.O=NO.O=S([O-])OCC(F)F: -0.81
- COS(=O)(=O)OC.[C-]#N → C#N.C=O.COS(=O)[O-]: -0.44
- COS(=O)(=O)OCC(=O)O.[N-]=[N+]=[N-] → C=O.O=C(O)COS(=O)[O-].[N-]=[N+]=N: -0.58
- COS(=O)(=O)OC.O=N[O-] → C=O.COS(=O)[O-].O=NO: -0.13
- CCOS(=O)(=O)OC.[Br-] → C=O.CCOS(=O)O.[Br-]: +0.41
- C=CCOS(=O)(=O)OC.[Cl-] → C=CCO[SH](=O)=O.C=O.[Cl-]: +0.63